Computed activation energies (electronic energies, gas phase; closed-shell steps only; from a machine-learned potential)

**C[C@H]1OC[C@@H]1CO**

| product | barrier (kcal/mol) |
|---|---|
| C=CC(CO)CO | 64 ± 1 |
| C/C=C/CO.C=O | 65 ± 1 |
| C=CCO.CC=O | 66 ± 1 |
| C=C1COC1C.O | 75 ± 1 |
| CC1[OH+]C[C-]1CO | 86 ± 1 |
| CC=C(CO)CO | 86 ± 1 |
| C=O.CC1CCO1 | 95 ± 1 |

* * *

**C=C=C[C@H](C)[C@@](C)(F)CC**

| product | barrier (kcal/mol) |
|---|---|
| C=C=C/C(C)=C(/C)CC.F | 60 ± 1 |
| C/C=C(\C)F.C=C/C=C/C | 62 ± 1 |
| C#C[C@H](C)[C@@](C)(F)C(C)C | 104 ± 1 |
| C#C[C@H](CC)[C@@](C)(F)CC | 110 ± 1 |

* * *

**C=C(NOC)C(C)NC**

| product | barrier (kcal/mol) |
|---|---|
| C=O.CNC(C)C(C)=N | 35 ± 1 |
| CNC(C)C(=N)COC | 43 ± 2 |
| C=C(N)C(C)NC.C=O | 47 ± 2 |
| C=C([NH-])/C(C)=[NH+]/C.CO | 72 ± 1 |

* * *

**C[C@]1(N)N[C@@H](O)O1**

| product | barrier (kcal/mol) |
|---|---|
| CC(=N)N.O=CO | 25 ± 1 |
| CC(N)=O.N=CO | 37 ± 1 |
| CC(N)(N)OC=O | 41 ± 1 |
| CC(N)(O)NC=O | 43 ± 1 |